Isomers by computed energy, kcal/mol (electronic energies, gas phase; best shapes found; ±0.6 kcal/mol)

| isomer | energy |
|---|---|
| CC1CCC(=O)N1C | 0.0 |
| C/C=C\CC(=O)NC | 17.2 |
| C/N=C/CCC(C)=O | 25.9 |
| CC1CC=C(O)N1C | 28.7 |
| C/N=C(\C)CCC=O | 31.3 |
| C=CCC/C(O)=N/C | 34.2 |
| CC1CC=C([O-])[NH+]1C | 39.9 |

| isomer | energy |
|---|---|
| C/C=C/C(=N/CN)C(C)C | 0.0 |
| CC=C=C(NCN)C(C)C | 14.6 |
| CCC1=C(C(C)C)N1CN | 48.0 |
| C/C=[C-]\C([NH2+]CN)=C(C)C | 68.9 |

| isomer | energy |
|---|---|
| COC1CC(=N)CC=N1 | 0.0 |
| C/C=N\C(CC#N)OC | 3.1 |
| COC(C)/N=C\CC#N | 7.3 |

| isomer | energy |
|---|---|
| C[C@H]1CCS[C@H](N)[C@@]1(O)F | 0.0 |
| C[C@@H](CCSC=N)[C@H](O)F | 17.7 |
| C[C@@H](CCS)[C@](O)(F)C=N | 20.5 |